Calculated barriers (electronic energies, gas phase; relative to separate molecules; closed-shell steps only; from a machine-learned potential)

{
  "reactant": "NC#CN=S.O[C@H]1N[C@]1(O)F",
  "reactions_kj_mol": [
    {
      "product": "NC=C=NSN1[C@H](O)[C@@]1(O)F",
      "barrier": 90,
      "error": 3,
      "type": "addition"
    },
    {
      "product": "NC(=C=NS)[C@]1(O)N[C@]1(O)F",
      "barrier": 185,
      "error": 3,
      "type": "addition"
    }
  ]
}

* * *

{
  "reactant": "CON(C)CNC(C)O",
  "reactions_kj_mol": [
    {
      "product": "CC=O.CON(C)CN",
      "barrier": 179,
      "error": 3,
      "type": "loss of acetaldehyde"
    },
    {
      "product": "C/C=N/CN(C)OC.O",
      "barrier": 229,
      "error": 3,
      "type": "loss of water"
    },
    {
      "product": "C/C=N\\CN(C)OC.O",
      "barrier": 234,
      "error": 3,
      "type": "loss of water"
    },
    {
      "product": "C=NCNC(C)O.CO",
      "barrier": 255,
      "error": 3,
      "type": "loss of methanol"
    }
  ]
}

* * *

{
  "reactant": "C[C@@](Cl)(CN)[C@@](C)(N)P",
  "reactions_kj_mol": [
    {
      "product": "C=C(CN)C(C)(N)P.Cl",
      "barrier": 192,
      "error": 3,
      "type": "loss of hydrogen chloride"
    },
    {
      "product": "CC(Cl)CN.CC(N)=P",
      "barrier": 342,
      "error": 3
    },
    {
      "product": "CC(=N)P.CC(Cl)CN",
      "barrier": 413,
      "error": 3
    },
    {
      "product": "C=N.C[C@H](Cl)[C@@](C)(N)P",
      "barrier": 450,
      "error": 3
    }
  ]
}

* * *

{
  "reactant": "C=C=C1CC1/C(Br)=C\\OC",
  "reactions_kj_mol": [
    {
      "product": "COC1CC#CCC=C1Br",
      "barrier": 117,
      "error": 3,
      "type": "[3,3] sigmatropic shift"
    }
  ]
}

* * *

{
  "reactant": "C=C=C(OC)C(=C)C1CC1",
  "reactions_kj_mol": [
    {
      "product": "C=C(C#CC)C1CC1.C=O",
      "barrier": 217,
      "error": 2,
      "type": "loss of formaldehyde"
    },
    {
      "product": "C=C=C=C(C)C1CC1.C=O",
      "barrier": 264,
      "error": 2,
      "type": "loss of formaldehyde"
    },
    {
      "product": "C=C=C(OC)/C(C)=C/C=C",
      "barrier": 302,
      "error": 2
    }
  ]
}

* * *

{
  "reactant": "CC1N=C(Br)C1=O",
  "reactions_kj_mol": [
    {
      "product": "C/C=N/C(Br)=C=O",
      "barrier": 138,
      "error": 2,
      "type": "ring opening"
    },
    {
      "product": "CC=C=O.N#CBr",
      "barrier": 185,
      "error": 2,
      "type": "retro-[2+2] cycloaddition"
    },
    {
      "product": "CC1=NC(Br)=C1O",
      "barrier": 418,
      "error": 2,
      "type": "[1,5] hydrogen shift"
    }
  ]
}

* * *

{
  "reactant": "C=CC1CSN1C(C)=S",
  "reactions_kj_mol": [
    {
      "product": "C/C1=N\\SC/C=C/CS1",
      "barrier": 120,
      "error": 3,
      "type": "[3,3] sigmatropic shift"
    },
    {
      "product": "C=CC1CSSC(C)=N1",
      "barrier": 189,
      "error": 3,
      "type": "[1,3] shift of a group"
    },
    {
      "product": "C=C=CCS/N=C(\\C)S",
      "barrier": 230,
      "error": 3
    },
    {
      "product": "C=CC1N=C(C)S1.C=S",
      "barrier": 238,
      "error": 3
    },
    {
      "product": "C=C1S[C@H](C)[C@H]2CSN12",
      "barrier": 246,
      "error": 3
    }
  ]
}

* * *

{
  "reactant": "C=C(N)C1=C(OC)C1",
  "reactions_kj_mol": [
    {
      "product": "C=C(N)C(=C)[C]OC",
      "barrier": 158,
      "error": 3,
      "type": "ring opening"
    },
    {
      "product": "COC1=CC/1=C(\\C)N",
      "barrier": 229,
      "error": 2,
      "type": "[1,5] hydrogen shift"
    },
    {
      "product": "C=[O+][C-]1C/C1=C(/C)N",
      "barrier": 236,
      "error": 3,
      "type": "[1,6] hydrogen shift"
    },
    {
      "product": "CC/C(N)=C1/CC1=O",
      "barrier": 277,
      "error": 3,
      "type": "[1,5] shift of a group"
    },
    {
      "product": "[CH-]=C([NH3+])C1=C(OC)C1",
      "barrier": 318,
      "error": 2,
      "type": "[1,3] hydrogen shift"
    }
  ]
}

* * *

{
  "reactant": "N[C@H](NO)N1C[C@@H](O)CS1",
  "reactions_kj_mol": [
    {
      "product": "N=C(N)N1CC(O)CS1.O",
      "barrier": 292,
      "error": 3,
      "type": "loss of water"
    },
    {
      "product": "N[C@H](NO)NC[C@@H](O)C=S",
      "barrier": 299,
      "error": 3
    },
    {
      "product": "NC(NO)N1CC=CS1.O",
      "barrier": 325,
      "error": 3,
      "type": "loss of water"
    },
    {
      "product": "CSN(CC=O)C(N)NO",
      "barrier": 369,
      "error": 3
    }
  ]
}

* * *

{
  "reactant": "C[C@H]1[C@@H]2[C@H](N)N21.FC1=NNCO1",
  "reactions_kj_mol": [
    {
      "product": "C[C@H]1[C@@H]2[C@H](N/C(F)=N\\NCO)N21",
      "barrier": 171,
      "error": 4
    }
  ]
}

* * *

{
  "reactant": "CC(N)OCN.CC1=C2C[SiH]12",
  "reactions_kj_mol": [
    {
      "product": "C/C(=[NH+]\\[C@H](C)OCN)[C@H]1C[SiH-]1",
      "barrier": 303,
      "error": 3
    }
  ]
}

* * *

{
  "reactant": "N=C=C=COO",
  "reactions_kj_mol": [
    {
      "product": "N=C=C/C=[O+]\\[O-]",
      "barrier": 64,
      "error": 2,
      "type": "[1,4] hydrogen shift"
    },
    {
      "product": "C#CC#N.OO",
      "barrier": 219,
      "error": 2
    },
    {
      "product": "N#C/C=C/OO",
      "barrier": 283,
      "error": 2
    }
  ]
}